[R]CC#N with vinyl alcohol (addition): calculated barriers for 19 substituents R (gas phase, no zero-point energy; relative to separate molecules; lowest routes found; from a machine-learned potential, ±0.6 kcal/mol)

R = methylthio: C=CO.CSCC#N → CSCC(=N)CC=O

barrier, reaction energy (kcal/mol)
R = H, 24, -13
R = cyclopropyl, 26, -13
R = trifluoromethyl, 23, -17
R = methoxycarbonyl, 23, -17
R = aminomethyl, 23, -14
R = allyl, 23, -13
R = chloromethyl, 24, -14
R = methoxy, 22, -18
R = isopropyl, 24, -12
R = oxiranyl, 23, -15
R = fluoromethyl, 24, -14
R = propargyl, 23, -14
R = ethyl, 24, -12
R = fluoro, 21, -20
R = methylthio, 23, -16
R = 2-furyl, 24, -16
R = chloro, 21, -18
R = 4-aminophenyl, 26, -16
R = trifluoromethoxy, 21, -21